Computed reactant, transition state and product (gas phase, no zero-point energy; ±1.3 kcal/mol)

CNC(C)(C)C=N → CN1C(N)C1(C)C

19
reactant, positions in Å
C -0.316 1.326 1.635
N -0.681 1.042 0.250
C -0.153 -0.205 -0.288
C -0.505 -1.379 0.618
C -0.787 -0.419 -1.663
C 1.349 -0.170 -0.501
N 1.989 0.928 -0.519
H -0.618 2.344 1.866
H 0.756 1.232 1.839
H -0.861 0.665 2.306
H -0.310 1.790 -0.324
H 0.009 -1.324 1.576
H -1.579 -1.391 0.798
H -0.223 -2.317 0.138
H -0.613 0.451 -2.297
H -0.367 -1.294 -2.160
H -1.861 -0.558 -1.546
H 1.827 -1.140 -0.677
H 2.975 0.768 -0.712

19
transition state, 58.6 kcal/mol above the reactant
C -0.192 1.335 1.555
N -0.740 1.003 0.272
C -0.314 -0.253 -0.258
C -0.718 -1.494 0.555
C -0.903 -0.376 -1.665
C 1.186 -0.241 -0.375
N 1.773 0.933 -0.451
H -0.827 2.086 2.025
H 0.826 1.787 1.499
H -0.084 0.491 2.255
H 1.116 1.712 -0.555
H -0.383 -1.432 1.590
H -1.802 -1.569 0.546
H -0.298 -2.400 0.112
H -0.540 0.432 -2.297
H -0.675 -1.337 -2.129
H -1.983 -0.263 -1.560
H 1.828 -1.094 -0.171
H 2.761 1.030 -0.609

19
product, 12.4 kcal/mol relative to the reactant
C -0.307 1.093 1.838
N -0.082 0.986 0.407
C -0.216 -0.319 -0.268
C -0.571 -1.546 0.534
C -0.886 -0.248 -1.612
C 1.116 0.324 -0.044
N 1.903 1.032 -1.012
H -1.377 1.143 2.033
H 0.148 2.017 2.188
H 0.114 0.266 2.416
H 1.309 1.660 -1.533
H 0.031 -1.645 1.434
H -1.623 -1.531 0.824
H -0.408 -2.438 -0.072
H -0.603 0.655 -2.146
H -0.621 -1.114 -2.221
H -1.970 -0.241 -1.492
H 1.726 -0.141 0.727
H 2.345 0.396 -1.662

Bond lengths, start to saddle to product (Å; atoms in order): N2–H11 1.01, 2.15, 2.48; N2–C6 2.48, 2.38, 1.44; N7–H11 2.46, 1.02, 1.01